Computed barriers and reaction energies (gas phase, no zero-point energy; relative to separate molecules)

reactant: COc1cc[cH:2][cH:1]c1.c1n[cH:4][nH][cH:3]1
product: COC1=C[C@@H:1]2[C@H:2](C=C1)[C@H:3]1C=N[C@@H:4]2N1
bonds: formed C1–C4, C2–C3
reaction energy: 26.6 ± 0.9 kcal/mol
barrier: 42.7 ± 0.9 kcal/mol

reactant: CO[c:1]1cc[cH:2]cc1.c1n[cH:4][cH:3][nH]1
product: CO[C@@:1]12C=C[C@@H:2](C=C1)[C@H:3]1NC=N[C@@H:4]21
bonds: formed C1–C4, C2–C3
reaction energy: 22.7 ± 0.9 kcal/mol
barrier: 44.8 ± 0.9 kcal/mol

reactant: COc1cc[cH:1]cc1.c1n[cH:3][nH][cH:2]1
product: COc1cc[c:1]([CH:3]2N=C[CH2:2]N2)cc1
bonds: broken C1–H4; formed C1–C3, H4–C2
reaction energy: 3.8 ± 0.9 kcal/mol
barrier: 62.4 ± 0.9 kcal/mol

reactant: CO[c:1]1cc[cH:2]cc1.c1c[nH][cH:3]n1
product: CO[C@@H:1]1C=C[C@@H:2]([c:3]2ncc[nH]2)C=C1
bonds: broken C3–H4; formed C1–H4, C2–C3
reaction energy: 12.3 ± 0.9 kcal/mol
barrier: 64.3 ± 1.0 kcal/mol

reactant: C=C(C)[CH:3]=[CH2:4].FCc1c[cH:2]cc[cH:1]1
product: C=C(C)[C@H:3]1[C@@H:1]2C=C[C@@H:2](C=C2CF)[CH2:4]1
bonds: formed C1–C3, C2–C4
reaction energy: 4.0 ± 0.9 kcal/mol
barrier: 34.9 ± 0.9 kcal/mol

reactant: CC(C=[CH2:4])=[CH2:3].FCc1cc[cH:2][cH:1]c1
product: CC1=C[CH2:4][C@H:1]2C=C(CF)C=C[C@H:2]2[CH2:3]1
bonds: formed C1–C4, C2–C3
reaction energy: -9.7 ± 0.9 kcal/mol
barrier: 38.3 ± 1.0 kcal/mol

reactant: CC(C=[CH2:3])=[CH2:2].c1ccc([SiH3:1])cc1
product: CC(=C[CH2:3][SiH2:1]c1ccccc1)[CH3:2]
bonds: broken Si1–H4; formed Si1–C3, H4–C2
reaction energy: -32.2 ± 0.8 kcal/mol
barrier: 32.9 ± 0.8 kcal/mol

reactant: CC(C=[CH2:3])=[CH2:2].[SiH3]c1ccc[cH:1]c1
product: CC(=C[CH2:3][c:1]1cccc([SiH3])c1)[CH3:2]
bonds: broken C1–H4; formed C1–C3, H4–C2
reaction energy: -22.8 ± 0.8 kcal/mol
barrier: 46.6 ± 2.2 kcal/mol

reactant: C=[CH:4]C(C)=[CH2:3].[SiH3][c:2]1cccc[cH:1]1
product: C=[C:4]=C(C)[CH2:3][C:2]1([SiH3])C=CC=C[CH2:1]1
bonds: broken C4–H5; formed C1–H5, C2–C3
reaction energy: 26.7 ± 0.8 kcal/mol
barrier: 65.1 ± 0.8 kcal/mol

reactant: C=C(C)[CH:3]=[CH2:4].c1c[cH:2]cc[cH:1]1
product: C=C(C)[C@@H:3]1[C@@H:2]2C=C[C@@H:1](C=C2)[CH2:4]1
bonds: formed C1–C4, C2–C3
reaction energy: 7.2 ± 0.5 kcal/mol
barrier: 37.0 ± 0.5 kcal/mol

reactant: C=CC(=[CH2:3])[CH3:4].c1cc[cH:2][cH:1]c1
product: C=CC([CH2:3][CH:2]1C=CC=C[CH2:1]1)=[CH2:4]
bonds: broken C4–H5; formed C1–H5, C2–C3
reaction energy: 12.5 ± 0.5 kcal/mol
barrier: 52.7 ± 0.5 kcal/mol

reactant: C=C(C)[CH:3]=C.c1c[cH:2]cc[cH:1]1
product: C=C(C)[C:3](=C)[CH:1]1C=C[CH2:2]C=C1
bonds: broken C3–H4; formed C1–C3, C2–H4
reaction energy: 12.4 ± 0.5 kcal/mol
barrier: 69.0 ± 0.5 kcal/mol

reactant: CC(C=[CH2:4])=[CH2:3].O=C(O)[c:2]1cccc[cH:1]1
product: CC1=C[CH2:4][C@@:2]2(C(=O)O)C=CC=C[C@H:1]2[CH2:3]1
bonds: formed C1–C3, C2–C4
reaction energy: -6.2 ± 0.6 kcal/mol
barrier: 33.0 ± 0.6 kcal/mol

reactant: C=C(C)[CH:3]=[CH2:4].O=C(O)c1c[cH:2]cc[cH:1]1
product: C=C(C)[C@H:3]1[C@H:2]2C=C[C@H:1](C(C(=O)O)=C2)[CH2:4]1
bonds: formed C1–C4, C2–C3
reaction energy: 4.7 ± 0.6 kcal/mol
barrier: 34.1 ± 0.6 kcal/mol

reactant: CC(C=[CH2:4])=[CH2:3].N[c:2]1cccc[cH:1]1
product: CC1=C[CH2:4][C@H:1]2C=CC=C[C@@:2]2(N)[CH2:3]1
bonds: formed C1–C4, C2–C3
reaction energy: -5.5 ± 0.9 kcal/mol
barrier: 36.7 ± 1.0 kcal/mol

reactant: C=C[C:4](C)=[CH2:3].Nc1c[cH:1]cc[cH:2]1
product: C=C[C@:4]1(C)[C@@H:2]2C=C[C@@H:1](C=C2N)[CH2:3]1
bonds: formed C1–C3, C2–C4
reaction energy: 6.8 ± 0.8 kcal/mol
barrier: 37.3 ± 0.9 kcal/mol

reactant: C=CC(=[CH2:3])[CH3:4].N[c:2]1cccc[cH:1]1
product: C=CC([CH2:3][C@H:1]1C=CC=C[C@@H:2]1N)=[CH2:4]
bonds: broken C4–H5; formed C1–C3, C2–H5
reaction energy: 18.0 ± 0.9 kcal/mol
barrier: 57.3 ± 1.0 kcal/mol

reactant: C=[CH:4]C(C)=[CH2:3].N[c:2]1cccc[cH:1]1
product: C=[C:4]=C(C)[CH2:3][C@@H:1]1C=CC=C[C@H:2]1N
bonds: broken C4–H5; formed C1–C3, C2–H5
reaction energy: 29.7 ± 0.8 kcal/mol
barrier: 66.9 ± 0.9 kcal/mol